Lowest calculated barriers found (gas phase, no zero-point energy; relative to separate molecules; products apart, ions in contact; closed-shell steps only)

Reactant: C=NCN1CC=C1OC=S
Product: C=C/C(=N/CN=C)OC=S
Reaction energy: -83 ± 3 kJ/mol
Barrier: 113 ± 3 kJ/mol

Reactant: C=NCN1CC=C1OC=S
Product: C=NCC1CN=C1OC=S
Reaction energy: -72 ± 3 kJ/mol
Barrier: 115 ± 3 kJ/mol

Reactant: C=NCN1CC=C1OC=S
Product: C=C/C(=N\CN=C)OC=S
Reaction energy: -93 ± 3 kJ/mol
Barrier: 166 ± 3 kJ/mol

Reactant: C=NCN1CC=C1OC=S
Product: S=COC12C=CN1CNC2
Reaction energy: -80 ± 3 kJ/mol
Barrier: 191 ± 3 kJ/mol

* * *

Reactant: C/C=C(/C)O/C=C/C=N
Product: C=C[C@]1(C)O[C@@H]1CC=N
Reaction energy: 37 ± 3 kJ/mol
Barrier: 207 ± 3 kJ/mol

Reactant: C/C=C(/C)O/C=C/C=N
Product: C/C=C(/C)OCC1C=N1
Reaction energy: 131 ± 3 kJ/mol
Barrier: 322 ± 9 kJ/mol

Reactant: C/C=C(/C)O/C=C/C=N
Product: C#N.C=CO/C(C)=C\C
Reaction energy: 55 ± 3 kJ/mol
Barrier: 327 ± 3 kJ/mol

Reactant: C/C=C(/C)O/C=C/C=N
Product: C=C=CC.N=C/C=C/O
Reaction energy: 126 ± 3 kJ/mol
Barrier: 331 ± 3 kJ/mol

* * *

Reactant: NC1C=C1CBr
Product: Br.C=C=CC=N
Reaction energy: -24 ± 2 kJ/mol
Barrier: 97 ± 2 kJ/mol

* * *

Reactant: CC1=NCN[C@H](C)[C@H]1C=N
Product: C=CNC/N=C(C)\C=C\N
Reaction energy: 80 ± 3 kJ/mol
Barrier: 224 ± 3 kJ/mol

Reactant: CC1=NCN[C@H](C)[C@H]1C=N
Product: CC1=C(C=N)C(C)[NH2+]C[N-]1
Reaction energy: 106 ± 3 kJ/mol
Barrier: 225 ± 3 kJ/mol

Reactant: CC1=NCN[C@H](C)[C@H]1C=N
Product: C=N/C(C)=C\C=N.CC=N
Reaction energy: 148 ± 3 kJ/mol
Barrier: 228 ± 3 kJ/mol

Reactant: CC1=NCN[C@H](C)[C@H]1C=N
Product: CC1=NCN2[C@H](C)[C@H]1[C@H]2N
Reaction energy: 60 ± 3 kJ/mol
Barrier: 291 ± 3 kJ/mol

Reactant: CC1=NCN[C@H](C)[C@H]1C=N
Product: C/C=N/C/N=C(/C)CC=N
Reaction energy: 69 ± 3 kJ/mol
Barrier: 432 ± 3 kJ/mol

Reactant: CC1=NCN[C@H](C)[C@H]1C=N
Product: C#N.CC1=NCNC(C)C1
Reaction energy: 35 ± 3 kJ/mol
Barrier: 440 ± 9 kJ/mol

* * *

Reactant: ClN1CC=CO1.OC(S)(Cl)C=S
Product: O[C@](S)(Cl)[C@@H](S)[C@@H]1C=CN(Cl)O1
Reaction energy: -97 ± 4 kJ/mol
Barrier: 93 ± 4 kJ/mol

* * *

Reactant: C=C1C/C(=C(\Cl)OC)C1=C
Product: C=C1CC(C(=O)Cl)=C1CC
Reaction energy: -132 ± 3 kJ/mol
Barrier: 206 ± 9 kJ/mol

* * *

Reactant: N#CCCc1ccc(F)cc1
Product: C=C=NC1C=C(F)C=CC1=C
Reaction energy: 258 ± 3 kJ/mol
Barrier: 295 ± 3 kJ/mol

Reactant: N#CCCc1ccc(F)cc1
Product: N=C=CCc1ccc(F)cc1
Reaction energy: 115 ± 3 kJ/mol
Barrier: 392 ± 3 kJ/mol

* * *

Reactant: CP(C)C.O=[N+]([O-])OCc1ccco1
Product: C[P+](C)(C)OCc1ccco1.O=N[O-]
Reaction energy: -179 ± 4 kJ/mol
Barrier: 85 ± 4 kJ/mol

Reactant: CP(C)C.O=[N+]([O-])OCc1ccco1
Product: CP(C)CC1(CO[N+](=O)[O-])C=CCO1
Reaction energy: -13 ± 4 kJ/mol
Barrier: 281 ± 4 kJ/mol